Calculated start, saddle point and product (electronic energies, gas phase; ±6 kJ/mol)

NCC(=O)/N=C(/Br)N=C=C=S → NCC1=NC(Br)=NC(=C=S)O1 (ring closure (ring of 6))

Reactant (Å):
N 2.3 -1.4 -1.1
C 1.1 -0.6 -1.5
C 0.1 -0.7 -0.4
O -1.1 -1.1 -0.6
N 0.6 -0.4 0.9
C 0.1 0.6 1.5
Br 0.7 1.1 3.2
N -0.9 1.5 1.0
C -2.1 1.2 1.1
C -3.4 1.2 1.1
S -4.9 1.1 1.2
H 2.7 -1.0 -0.3
H 3.0 -1.3 -1.8
H 1.3 0.4 -1.7
H 0.7 -1.1 -2.4

Transition state (Å), 32 kJ/mol above it:
N 2.0 -1.6 -0.9
C 1.1 -0.6 -1.4
C 0.1 -0.2 -0.3
O -1.1 -0.1 -0.6
N 0.7 0.1 0.8
C 0.2 1.0 1.6
Br 1.2 1.6 3.1
N -1.0 1.6 1.5
C -2.0 0.9 0.9
C -3.2 0.7 0.7
S -4.7 0.3 0.4
H 2.5 -1.3 -0.1
H 2.6 -1.9 -1.6
H 1.6 0.3 -1.8
H 0.5 -1.0 -2.3

Product (Å), at -95 kJ/mol:
N 2.2 -1.4 -0.9
C 0.9 -0.9 -1.3
C 0.2 -0.2 -0.2
O -1.1 -0.1 -0.4
N 0.9 0.2 0.9
C 0.1 0.8 1.8
Br 1.0 1.3 3.4
N -1.2 1.1 1.7
C -1.8 0.7 0.6
C -3.0 1.0 0.3
S -4.5 1.3 -0.0
H 2.7 -0.8 -0.3
H 2.8 -1.6 -1.7
H 1.0 -0.1 -2.1
H 0.3 -1.7 -1.7

Changing bonds at start, saddle and product (Å; atoms numbered as listed): O4–C9 3.05, 2.04, 1.41


CCC1(CO)NC(Cl)=C1[SiH3] → CC/C(CO)=C(\[SiH3])C(=N)Cl (ring opening)

Reactant (Å):
C -1.2 2.3 -0.8
C -0.7 1.3 0.3
C 0.1 0.1 -0.3
C -0.7 -0.7 -1.2
O -0.0 -1.8 -1.8
N 1.4 0.5 -0.8
C 1.9 -0.3 0.1
Cl 3.6 -0.6 0.3
C 0.8 -0.7 0.8
Si 0.4 -1.6 2.4
H -0.3 2.6 -1.4
H -1.6 3.2 -0.3
H -1.9 1.9 -1.4
H -0.1 1.8 1.0
H -1.6 0.9 0.8
H -1.6 -1.1 -0.7
H -1.1 -0.1 -2.1
H 0.4 -2.3 -1.1
H 1.6 0.3 -1.8
H -0.5 -2.7 2.1
H -0.3 -0.7 3.3
H 1.7 -2.1 3.0

Transition state (Å), 122 kJ/mol above it:
C -1.7 2.0 -0.6
C -1.1 1.0 0.4
C -0.1 -0.0 -0.2
C -0.6 -0.6 -1.5
O 0.3 -1.6 -2.0
N 1.8 0.6 -0.9
C 2.0 -0.4 -0.1
Cl 3.5 -1.3 0.1
C 0.8 -0.7 0.7
Si 0.7 -1.2 2.5
H -0.9 2.5 -1.2
H -2.2 2.7 -0.1
H -2.3 1.5 -1.3
H -0.5 1.6 1.2
H -1.8 0.5 0.9
H -1.6 -1.0 -1.2
H -0.7 0.1 -2.2
H 0.6 -2.2 -1.3
H 2.4 0.5 -1.7
H -0.2 -2.3 2.6
H 0.1 -0.0 3.2
H 2.0 -1.5 3.0

Product (Å), at -41 kJ/mol:
C -2.2 1.4 0.2
C -1.5 0.1 0.7
C -0.3 -0.2 -0.2
C -0.6 -0.6 -1.6
O 0.2 -1.6 -2.1
N 2.5 0.4 -1.4
C 2.1 -0.4 -0.5
Cl 2.9 -1.9 -0.2
C 0.9 -0.2 0.3
Si 1.3 0.2 2.1
H -1.5 2.2 0.2
H -3.1 1.7 0.8
H -2.5 1.3 -0.9
H -1.3 0.2 1.7
H -2.3 -0.7 0.6
H -1.7 -0.9 -1.7
H -0.5 0.2 -2.3
H 0.2 -2.4 -1.5
H 3.4 0.1 -1.8
H 0.7 -0.8 3.0
H 0.8 1.6 2.5
H 2.8 0.3 2.3

Bond lengths, start to saddle to product (Å; atoms in order): C3–N6 1.51, 2.12, 3.17